Calculated reactions (gas phase, no zero-point energy; relative to the pair in contact; products in contact; machine-learned potential, ±3 kJ/mol)

CC([O-])=[O:3].O=[C:1](Cc1ccc(F)cc1)[Cl:2] → CC(=O)[O:3][C:1](=O)Cc1ccc(F)cc1.[Cl-:2] (substitution at carbon): broken C1–Cl2; formed C1–O3; Ea = 27 kJ/mol, ΔE -67 kJ/mol

CC(=O)[O-:2].O=C(Cl)[CH2:1]c1ccc(F)cc1 → CC(=O)[OH:2].[O-]/C(Cl)=[CH:1]\c1ccc(F)cc1 (hydrogen transfer between molecules): broken C1–H3; formed H3–O2; Ea = 35 kJ/mol, ΔE -6 kJ/mol

---

CC(=O)[O-:2].O=C(Cl)CC(=O)[OH:1] → CC(=O)[OH:2].O=C(Cl)CC(=O)[O-:1] (hydrogen transfer between molecules): broken O1–H3; formed H3–O2; Ea = 1 kJ/mol, ΔE -2 kJ/mol

CC(=O)[O-:3].O=C(O)C[C:1](=O)[Cl:2] → CC(=O)[O:3][C:1](=O)CC(=O)O.[Cl-:2] (substitution at carbon): broken C1–Cl2; formed C1–O3; Ea = 87 kJ/mol, ΔE -3 kJ/mol

CC(=O)[O-:2].O=C(O)[CH2:1]C(=O)Cl → CC(=O)[OH:2].O=C(Cl)/[CH:1]=C(/[O-])O (hydrogen transfer between molecules): broken C1–H3; formed H3–O2; Ea = 90 kJ/mol, ΔE 49 kJ/mol

O=C(Cl)C[C:1](O)=[O:2].[O-]C([CH3:3])=[O:4] → O=C(Cl)C[C:1](O)([OH:2])[O:4]C([O-])=[CH2:3] (addition): broken C3–H5; formed C1–O4, O2–H5; Ea = 216 kJ/mol, ΔE 165 kJ/mol

---

CC(=O)[O-:3].O=[C:1](Cc1ccccc1)[Cl:2] → CC(=O)[O:3][C:1](=O)Cc1ccccc1.[Cl-:2] (substitution at carbon): broken C1–Cl2; formed C1–O3; Ea = 2 kJ/mol, ΔE -97 kJ/mol

CC(=O)[O-:5].O=[C:2]([CH2:1][c:4]1ccccc1)[Cl:3] → CC(=O)[O:5][c:4]1ccccc1.O=[C:2]=[CH2:1].[Cl-:3] (loss of chloride): broken C1–C4, C2–Cl3; formed C4–O5; Ea = 191 kJ/mol, ΔE 39 kJ/mol

---

CC(=O)[O-:3].O=[C:1](Cc1ccncc1)[Cl:2] → CC(=O)[O:3][C:1](=O)Cc1ccncc1.[Cl-:2] (substitution at carbon): broken C1–Cl2; formed C1–O3; Ea = 19 kJ/mol, ΔE -49 kJ/mol

CC(=O)[O-:2].O=C(Cl)[CH2:1]c1ccncc1 → CC(=O)[OH:2].[O-]/C(Cl)=[CH:1]\c1ccncc1 (hydrogen transfer between molecules): broken C1–H3; formed H3–O2; Ea = 19 kJ/mol, ΔE -20 kJ/mol

CC(=O)[O-:5].O=[C:2]([CH2:1][c:4]1ccncc1)[Cl:3] → CC(=O)[O:5][c:4]1ccncc1.O=[C:2]=[CH2:1].[Cl-:3] (loss of chloride): broken C1–C4, C2–Cl3; formed C4–O5; Ea = 172 kJ/mol, ΔE 78 kJ/mol

---

CC(=O)[O-:3].O=[C:1](CCl)[Cl:2] → CC(=O)[O:3][C:1](=O)CCl.[Cl-:2] (substitution at carbon): broken C1–Cl2; formed C1–O3; Ea = 6 kJ/mol, ΔE -71 kJ/mol

CC(=O)[O-:2].O=C(Cl)[CH2:1]Cl → CC(=O)[OH:2].[O-]/C(Cl)=[CH:1]\Cl (hydrogen transfer between molecules): broken C1–H3; formed H3–O2; Ea = 24 kJ/mol, ΔE -6 kJ/mol

CC(=O)[O-:3].O=C(Cl)[CH2:1][Cl:2] → CC(=O)[O:3][CH2:1]C(=O)Cl.[Cl-:2] (substitution at carbon): broken C1–Cl2; formed C1–O3; Ea = 46 kJ/mol, ΔE -29 kJ/mol

---

CC(=O)[O-:3].N#CCC[C:1](=O)[Cl:2] → CC(=O)[O:3][C:1](=O)CCC#N.[Cl-:2] (substitution at carbon): broken C1–Cl2; formed C1–O3; Ea = 10 kJ/mol, ΔE -55 kJ/mol

CC(=O)[O-:2].N#CC[CH2:1]C(=O)Cl → CC(=O)[OH:2].N#CC/[CH:1]=C(\[O-])Cl (hydrogen transfer between molecules): broken C1–H3; formed H3–O2; Ea = 23 kJ/mol, ΔE 15 kJ/mol

CC(=O)[O-:3].N#[C:2][CH2:1]CC(=O)Cl → CC(=O)[O:3][CH2:1]CC(=O)Cl.N#[C-:2] (substitution at carbon): broken C1–C2; formed C1–O3; Ea = 203 kJ/mol, ΔE 108 kJ/mol

---

CC(=O)[O-:3].O=[C:1](COC(F)(F)F)[Cl:2] → CC(=O)[O:3][C:1](=O)COC(F)(F)F.[Cl-:2] (substitution at carbon): broken C1–Cl2; formed C1–O3; Ea = 4 kJ/mol, ΔE -75 kJ/mol

CC(=O)[O-:2].O=C(Cl)[CH2:1]OC(F)(F)F → CC(=O)[OH:2].[O-]/C(Cl)=[CH:1]\OC(F)(F)F (hydrogen transfer between molecules): broken C1–H3; formed H3–O2; Ea = 33 kJ/mol, ΔE 2 kJ/mol

CC(=O)[O-:4].O=C(Cl)[CH2:1]O[C:2](F)(F)[F:3] → CC(=O)[O:4][C:2](F)(F)O/[CH:1]=C(\[O-])Cl.[FH:3] (exchange): broken C1–H5, C2–F3; formed C2–O4, F3–H5; Ea = 308 kJ/mol, ΔE 21 kJ/mol

C[C:3](=O)[O-:4].O=C(Cl)C[O:1][C:2](F)(F)F → C[C:3](=O)[O:1]CC(=O)Cl.F[C:2](F)(F)[O-:4] (exchange): broken O1–C2, C3–O4; formed O1–C3, C2–O4; Ea = 315 kJ/mol, ΔE -49 kJ/mol

---

CC(=O)[O-:3].O=[N+]([O-])C[C:1](=O)[Cl:2] → CC(=O)[O:3][C:1](=O)C[N+](=O)[O-].[Cl-:2] (substitution at carbon): broken C1–Cl2; formed C1–O3; Ea = 5 kJ/mol, ΔE -74 kJ/mol

CC(=O)[O-:5].O=[C:2]([CH2:1][N+:4](=O)[O-])[Cl:3] → CC(=O)[O:5][CH2:1][C:2](=O)[N+:4](=O)[O-].[Cl-:3] (exchange): broken C1–N4, C2–Cl3; formed C1–O5, C2–N4; Ea = 87 kJ/mol, ΔE -24 kJ/mol